Easiest reactions found, calculated (electronic energies, gas phase; reactants and products apart; from a machine-learned potential)

C/C(F)=C1\CCN=N1
→ CC(F)=C1CC1.N#N: Ea = 220 ± 2 kJ/mol; reaction energy -71 ± 2 kJ/mol
→ C/C(F)=C1\CC=[NH+][N-]1: Ea = 269 ± 2 kJ/mol; reaction energy 75 ± 2 kJ/mol
→ CC(F)C1=NN=CC1: Ea = 319 ± 3 kJ/mol; reaction energy -34 ± 2 kJ/mol
→ C=C=C1CCN=N1.F: Ea = 326 ± 2 kJ/mol; reaction energy 114 ± 2 kJ/mol
→ C[C@]1(F)[C@@H]2CC=NN21: Ea = 340 ± 2 kJ/mol; reaction energy 43 ± 2 kJ/mol
→ C=C(F)C1=NNCC1: Ea = 397 ± 3 kJ/mol; reaction energy -10 ± 2 kJ/mol
CC(C)(F)[SiH2]NN
→ CC(C)[SiH](F)NN: Ea = 132 ± 2 kJ/mol; reaction energy -239 ± 2 kJ/mol
→ CC(C)(F)[SiH-]N[NH3+]: Ea = 236 ± 2 kJ/mol; reaction energy 186 ± 2 kJ/mol
→ CC(C)(F)N[SiH2]N: Ea = 250 ± 9 kJ/mol; reaction energy -237 ± 2 kJ/mol
→ CC(C)=[SiH]NN.F: Ea = 293 ± 2 kJ/mol; reaction energy 137 ± 2 kJ/mol
→ CC(C)F.N1N[SiH2]1: Ea = 361 ± 2 kJ/mol; reaction energy 105 ± 2 kJ/mol
→ CC(C)F.NN=[SiH2]: Ea = 375 ± 2 kJ/mol; reaction energy 182 ± 2 kJ/mol
C1=NCP1.COCO
→ COCOC1NCP1: Ea = 159 ± 2 kJ/mol; reaction energy -40 ± 2 kJ/mol
ClC1=CNOC1.S=C=C1NP1
→ ClC1(S/C=C2/NP2)C=NOC1: Ea = 72 ± 3 kJ/mol; reaction energy -176 ± 3 kJ/mol
→ ClC1=CONC1S/C=C1/NP1: Ea = 88 ± 3 kJ/mol; reaction energy -124 ± 3 kJ/mol
→ S=C[C@]1([C@@]2(Cl)C=NOC2)NP1: Ea = 124 ± 3 kJ/mol; reaction energy -238 ± 3 kJ/mol
→ S=C[C@]1([C@]2(Cl)C=NOC2)NP1: Ea = 127 ± 3 kJ/mol; reaction energy -239 ± 3 kJ/mol
N=C1CCN1N.OCCC(O)F
→ N=C(CCNN)OCCC(O)F: Ea = 169 ± 4 kJ/mol; reaction energy -87 ± 4 kJ/mol
CCC(C#CNO)(C=O)SC
→ C=S.CCC(=C=CNO)C=O: Ea = 163 ± 3 kJ/mol; reaction energy 72 ± 3 kJ/mol
→ CCC(C=O)(SC)C(O)=C=N: Ea = 204 ± 9 kJ/mol; reaction energy -181 ± 3 kJ/mol
→ C/C=C(\C#CNO)SC.C=O: Ea = 329 ± 3 kJ/mol; reaction energy 112 ± 3 kJ/mol